[1,5] hydrogen shift, calculated (electronic energies, gas phase; closed-shell steps only; machine-learned potential)

(barrier, reaction energy; eV)
CC(C)/C(C=C=S)=N/C(N)N | CC(C)/C(C#C[S-])=N/C(N)[NH3+] | 0.87 ± 0.03 | +0.58 ± 0.03
C=CN(OC)C1NC1=O | C/C=[N+](/OC)C1N=C1[O-] | 1.09 ± 0.03 | +0.43 ± 0.03
CCC1([SiH3])CC(C)=C1N=O | C=C1CC([SiH3])(CC)/C1=N/O | 1.18 ± 0.09 | -0.59 ± 0.09
C=C/C(Cl)=C1/CCN1 | C/C=C(/Cl)C1=NCC1 | 1.27 ± 0.02 | -0.09 ± 0.02
NCCOC1=C(Cl)C=CC1 | NCCOC1=CCC=C1Cl | 1.53 ± 0.03 | -0.16 ± 0.03
NCCOC1=C(Cl)C=CC1 | NCCOC1C=CC=C1Cl | 1.53 ± 0.03 | +0.25 ± 0.03
ClC1=C(Cl)CC(Br)=C1 | ClC1=CC(Br)=CC1Cl | 1.59 ± 0.03 | +0.15 ± 0.02
ClCOc1cnn[nH]1 | ClCOc1cn[nH]n1 | 2.08 ± 0.03 | -0.31 ± 0.02
C=C(Cl)C(=S)/C(CC)=N/C | C=N/C(CC)=C(/S)C(=C)Cl | 2.51 ± 0.03 | +0.08 ± 0.03
ClCOc1cnn[nH]1 | ClCOC1C=NN=N1 | 2.57 ± 0.03 | +1.07 ± 0.02
C=C=C1C=C(CS)C1C | C=CC1=C/C(=C\S)C1C | 3.14 ± 0.03 | -0.71 ± 0.03
C=C(N)/C(F)=C(/C)OC | C=C(OC)/C(F)=C(/C)N | 3.26 ± 0.03 | -0.19 ± 0.03
C=C=C1C=C(C)CCN1 | C=CC1=CC(=C)CCN1 | 3.31 ± 0.03 | -0.77 ± 0.03
C/C(=C1/C=CS1)C(C)Cl | C/C(Cl)=C(\C)C1=CCS1 | 3.62 ± 0.03 | -0.07 ± 0.03
CC1CC=NC1=C=CO | CC1CCN=C1C#CO | 3.78 ± 0.03 | +0.31 ± 0.03